Calculated start, saddle point and product (gas phase, electronic energies; ±0.6 kcal/mol)

CNO[C@@]1(O)COC[C@]1(N)F → CNO.NC1(F)COCC1=O

Reactant (Å):
C -0.38 0.33 2.61
N -1.06 -0.42 1.55
O -1.08 0.43 0.39
C -0.65 -0.30 -0.75
O -1.27 -1.53 -0.83
C -0.96 0.57 -1.95
O 0.13 1.48 -2.10
C 1.20 1.09 -1.25
C 0.90 -0.33 -0.83
N 1.58 -0.77 0.32
F 1.18 -1.15 -1.93
H -0.51 -0.24 3.53
H -0.79 1.33 2.73
H 0.67 0.39 2.36
H -2.05 -0.46 1.79
H -1.20 -1.91 0.05
H -1.06 -0.06 -2.83
H -1.88 1.13 -1.79
H 2.13 1.15 -1.80
H 1.23 1.73 -0.37
H 2.58 -0.78 0.15
H 1.30 -1.70 0.59

Transition state (Å), 53 kcal/mol above it:
C -0.44 0.41 2.81
N -1.58 0.20 1.94
O -1.40 0.98 0.65
C -0.34 -0.90 -1.29
O -0.94 -1.81 -0.77
C -0.86 0.16 -2.23
O 0.25 0.99 -2.53
C 1.19 0.87 -1.46
C 1.14 -0.59 -1.09
N 1.61 -0.95 0.18
F 1.78 -1.31 -2.12
H -0.59 -0.16 3.73
H -0.35 1.47 3.04
H 0.45 0.06 2.29
H -2.47 0.47 2.32
H -1.54 -0.25 0.89
H -1.25 -0.27 -3.16
H -1.65 0.71 -1.72
H 2.16 1.19 -1.84
H 0.88 1.47 -0.60
H 2.61 -0.84 0.26
H 1.36 -1.92 0.38

Product (Å), at 8 kcal/mol:
C -1.14 0.59 2.47
N -2.23 -0.27 2.03
O -2.40 -0.05 0.62
C 0.05 -0.77 -1.28
O -0.59 -1.74 -0.95
C -0.43 0.48 -1.98
O 0.74 1.22 -2.27
C 1.69 0.92 -1.25
C 1.54 -0.57 -1.01
N 1.90 -1.04 0.26
F 2.20 -1.25 -2.06
H -1.12 0.57 3.55
H -1.24 1.62 2.12
H -0.20 0.18 2.09
H -3.10 0.10 2.41
H -2.20 -0.92 0.24
H -0.96 0.25 -2.91
H -1.11 1.01 -1.29
H 2.68 1.19 -1.63
H 1.47 1.46 -0.33
H 2.89 -0.98 0.44
H 1.57 -1.99 0.40

Bond lengths, start to saddle to product (Å; atoms in order): O3–C4 1.42, 2.90, 3.18; O5–H16 0.97, 2.36, 2.17; O3–H16 2.37, 1.26, 0.96


C=NN(CO)C(O)CC → C=O.CCC(O)/N=N/C (loss of formaldehyde)

Reactant (Å):
C -2.72 -1.21 0.88
N -1.45 -1.10 0.96
N -0.70 -0.60 -0.07
C -1.36 0.18 -1.08
O -1.81 1.45 -0.64
C 0.59 -0.14 0.47
O 1.21 -1.22 1.11
C 1.51 0.37 -0.61
C 2.87 0.74 -0.03
H -3.33 -0.91 0.03
H -3.22 -1.67 1.72
H -2.18 -0.41 -1.49
H -0.65 0.38 -1.88
H -2.45 1.32 0.06
H 0.39 0.66 1.20
H 0.53 -1.61 1.68
H 1.62 -0.40 -1.37
H 1.07 1.26 -1.07
H 3.52 1.14 -0.81
H 2.77 1.50 0.74
H 3.35 -0.13 0.41

Transition state (Å), 39 kcal/mol above it:
C -2.74 -0.94 0.81
N -1.36 -0.91 0.99
N -0.73 -0.19 0.16
C -1.50 0.96 -0.60
O -2.44 1.46 0.17
C 0.71 0.01 0.46
O 1.16 -0.93 1.37
C 1.51 -0.09 -0.82
C 2.98 0.24 -0.57
H -3.05 -1.14 -0.22
H -3.23 -1.56 1.54
H -1.82 0.48 -1.54
H -0.69 1.66 -0.81
H -2.94 0.28 0.76
H 0.77 1.03 0.88
H 0.40 -1.18 1.91
H 1.40 -1.11 -1.19
H 1.09 0.59 -1.56
H 3.55 0.15 -1.50
H 3.10 1.25 -0.20
H 3.41 -0.44 0.16

Product (Å), at 11 kcal/mol:
C -2.66 -0.87 0.72
N -1.24 -0.74 1.01
N -0.60 -0.18 0.12
C -2.06 2.19 -0.88
O -2.92 2.35 -0.04
C 0.84 -0.05 0.46
O 1.19 -0.67 1.65
C 1.64 -0.62 -0.70
C 3.13 -0.43 -0.49
H -2.90 -0.56 -0.29
H -2.94 -1.91 0.89
H -2.23 1.57 -1.77
H -1.08 2.67 -0.80
H -3.21 -0.26 1.44
H 1.00 1.03 0.52
H 0.35 -0.93 2.07
H 1.39 -1.68 -0.79
H 1.31 -0.13 -1.62
H 3.70 -0.84 -1.33
H 3.38 0.62 -0.39
H 3.46 -0.94 0.41

Bond lengths, start to saddle to product (Å; atoms in order): N3–C4 1.43, 1.58, 2.96; O5–H14 0.96, 1.41, 3.01; C1–H14 2.68, 1.24, 1.09


CC12C=C1ONC2 → C=N.CC1=CC1=O (retro-[4+2] cycloaddition)

Reactant (Å):
C -0.44 -0.99 1.42
C -0.30 -0.34 0.07
C -0.54 -1.06 -1.27
C 0.67 -0.68 -0.96
O 1.73 0.09 -1.17
N 1.38 1.28 -0.25
C -0.09 1.18 -0.00
H -0.29 -2.06 1.33
H -1.43 -0.81 1.84
H 0.30 -0.59 2.12
H -1.25 -1.30 -2.05
H 1.56 2.03 -0.90
H -0.28 1.69 0.94
H -0.68 1.64 -0.80

Transition state (Å), 5 kcal/mol above it:
C -0.55 -1.08 1.28
C -0.25 -0.35 -0.01
C -0.41 -0.89 -1.37
C 0.83 -0.58 -1.00
O 1.93 0.02 -1.04
N 1.33 1.56 -0.15
C -0.04 1.24 0.14
H -0.47 -2.15 1.13
H -1.56 -0.86 1.62
H 0.15 -0.78 2.06
H -1.08 -1.31 -2.10
H 1.37 2.06 -1.04
H -0.23 1.46 1.19
H -0.76 1.75 -0.50

Product (Å), at -56 kcal/mol:
C -0.35 -1.54 1.18
C -0.27 -1.28 -0.27
C -0.76 -1.53 -1.50
C 0.32 -0.63 -1.39
O 1.13 0.13 -1.86
N 0.83 1.63 0.81
C 0.34 2.70 0.32
H 0.53 -2.10 1.49
H -1.24 -2.11 1.44
H -0.32 -0.59 1.71
H -1.51 -2.07 -2.05
H 1.35 1.14 0.08
H -0.26 3.35 0.95
H 0.48 3.00 -0.72

Changing bonds at start, saddle and product (Å; atoms numbered as listed): C2–C7 1.54, 1.61, 4.07; O5–N6 1.54, 1.88, 3.08